Loss of hydrogen fluoride: 18 computed examples (gas phase, no zero-point energy; closed-shell steps only; machine-learned potential, ±0.6 kcal/mol)

(barrier; kcal/mol)
NC1(F)CCOCO1 | F.N=C1CCOCO1 | 35.9
C=CC(=C)C(N)(F)CN | C=CC(=C)C(=N)CN.F | 40.3
C=C1N=CC=CC1(C)F | C=c1cccnc1=C.F | 52.3
CCC(C)(F)C=C=C=NNC | C=C(C=C=C=NNC)CC.F | 55.0
C[C@@H]1C[C@](C)(F)CN1 | CC1=CC(C)NC1.F | 55.6
CO/C=C(\F)C(=N)F | CO/C=C(\F)C#N.F | 56.3
CCC(C)(F)C=C=C=NNC | C/C=C(/C)C=C=C=NNC.F | 56.7
CCCC(C)F | C=CCCC.F | 59.6
CCCC(C)F | C/C=C/CC.F | 60.6
CC1=NC1(O)F | C=C1N=C1O.F | 60.8
C[C@@H]1C[C@](C)(F)CN1 | C=C1CNC(C)C1.F | 61.4
C#C[C@@H](C(C)=O)[C@@H](C)F | C#CC(C=C)C(C)=O.F | 62.1
CCCOCC(C)CF | C=C(C)COCCC.F | 64.6
CSSNOCCCF | C=CCONSSC.F | 64.9
OC[C@@]1(F)CON[C@@]1(F)Cl | F.O/C=C1\CONC1(F)Cl | 64.9
C[C@@]1(F)C[C@]2(C)NO[C@H]12 | CC1=C[C@]2(C)NO[C@H]12.F | 68.3
N[C@@H]1SC[C@H]1F | F.NC1=CCS1 | 72.6
C=CN(C)C(C)(Cl)C(=C)F | C#CC(C)(Cl)N(C)C=C.F | 75.5